[1,3] shift of a group, calculated (gas phase, electronic energies; closed-shell steps only; machine-learned potential)

(barrier, reaction energy; eV)
N=C1ON1Cl → O=C1NN1Cl: 0.50 ± 0.09, -0.68 ± 0.02
O=C(Cl)SC(=O)C=S → O=C(C=S)OC(=S)Cl: 0.94 ± 0.02, +0.47 ± 0.02
CCB(O)C(=N)N=O → CCB(O)ON=C=N: 1.55 ± 0.09, -1.58 ± 0.09
F[B-](F)(F)[N+]#CCC1CCC1 → FB(F)/N=C(\F)CC1CCC1: 1.76 ± 0.03, +0.89 ± 0.03
C=C1NC1C=O → C=C1NC=CO1: 1.78 ± 0.02, -1.00 ± 0.02
C=N[C@@H]1C(=S)[C@@H]2C[C@H]12 → S=C1CN=C[C@H]2C[C@@H]12: 2.15 ± 0.09, -1.23 ± 0.02
CNC(F)COC=N → CNC(F)CNC=O: 2.67 ± 0.03, -0.77 ± 0.02